Computed reactions, easiest found (electronic energies, gas phase; reactants and products apart; closed-shell steps only; from a machine-learned potential)

Reactant: C=C/C(N)=C(/CBr)OC
Product: CC/C=C(/N)C(=O)CBr
Reaction energy: -19.7 ± 0.6 kcal/mol
Barrier: 50.7 ± 2.1 kcal/mol

Reactant: C=C/C(N)=C(/CBr)OC
Product: C=CC(N)=C=CBr.CO
Reaction energy: +32.5 ± 0.6 kcal/mol
Barrier: 75.3 ± 0.6 kcal/mol

---

Reactant: C[C@H]1O[C@@H](Cl)[C@]1(N)Cl
Product: C[C@H]1O[C@@H](Cl)C1=N.Cl
Reaction energy: +17.4 ± 0.6 kcal/mol
Barrier: 32.0 ± 0.6 kcal/mol

Reactant: C[C@H]1O[C@@H](Cl)[C@]1(N)Cl
Product: C/C=C(\N)Cl.O=CCl
Reaction energy: +5.0 ± 0.6 kcal/mol
Barrier: 56.4 ± 0.6 kcal/mol

---

Reactant: CNCC(Cl)=C1NN1
Product: CNC/C(Cl)=C1/[N-][NH2+]1
Reaction energy: +18.7 ± 0.6 kcal/mol
Barrier: 44.3 ± 0.6 kcal/mol

Reactant: CNCC(Cl)=C1NN1
Product: CNC/C(Cl)=C1\[N-][NH2+]1
Reaction energy: +17.4 ± 0.6 kcal/mol
Barrier: 45.2 ± 0.6 kcal/mol

Reactant: CNCC(Cl)=C1NN1
Product: CNC[C@]1(Cl)[C@@H]2NN21
Reaction energy: +7.1 ± 0.6 kcal/mol
Barrier: 70.7 ± 0.6 kcal/mol

---

Reactant: CC(C)=N[SiH3].CC(S)N1OS1
Product: CC(C)=N[SiH2]SC(C)N1OS1.[H][H]
Reaction energy: -11.5 ± 0.8 kcal/mol
Barrier: 44.0 ± 0.8 kcal/mol

Reactant: CC(C)=N[SiH3].CC(S)N1OS1
Product: C.C/C(=N/[SiH3])SC(C)N1OS1
Reaction energy: -3.2 ± 0.8 kcal/mol
Barrier: 69.0 ± 0.8 kcal/mol

---

Reactant: CC1=CNCCC1Br
Product: CC1=CCCNC1Br
Reaction energy: -0.2 ± 0.6 kcal/mol
Barrier: 23.0 ± 0.6 kcal/mol

Reactant: CC1=CNCCC1Br
Product: C/C(C=N)=C/Br.C=C
Reaction energy: +42.3 ± 0.6 kcal/mol
Barrier: 73.1 ± 0.6 kcal/mol

Reactant: CC1=CNCCC1Br
Product: C=C[C@H](Br)[C@H](C)C=N
Reaction energy: +20.0 ± 0.6 kcal/mol
Barrier: 88.4 ± 0.6 kcal/mol

Reactant: CC1=CNCCC1Br
Product: Br.CC1=CNCC=C1
Reaction energy: +22.7 ± 0.6 kcal/mol
Barrier: 89.4 ± 0.6 kcal/mol

---

Reactant: NN1/C(=C/F)C1(N)O
Product: NN/C(=C/F)C(N)=O
Reaction energy: -48.0 ± 0.6 kcal/mol
Barrier: 9.7 ± 0.6 kcal/mol

---

Reactant: C=C(F)PC.NCCCNP
Product: CPC(C)(F)PNCCCN
Reaction energy: -27.8 ± 0.8 kcal/mol
Barrier: 38.5 ± 0.8 kcal/mol

Reactant: C=C(F)PC.NCCCNP
Product: CPC(F)CNCCCNP
Reaction energy: -13.8 ± 0.8 kcal/mol
Barrier: 48.1 ± 0.8 kcal/mol

Reactant: C=C(F)PC.NCCCNP
Product: CPC(C)(F)N(P)CCCN
Reaction energy: -20.2 ± 0.8 kcal/mol
Barrier: 59.7 ± 0.9 kcal/mol

Reactant: C=C(F)PC.NCCCNP
Product: C=CPC.F.N=CCCNP
Reaction energy: +8.6 ± 0.8 kcal/mol
Barrier: 66.8 ± 0.8 kcal/mol

Reactant: C=C(F)PC.NCCCNP
Product: CPC(F)(CN)CCCNP
Reaction energy: -23.1 ± 0.8 kcal/mol
Barrier: 73.7 ± 0.8 kcal/mol

---

Reactant: CC(F)(S)OCC=O
Product: C[C@]1(F)OC[C@H](O)S1
Reaction energy: -15.1 ± 0.6 kcal/mol
Barrier: 36.1 ± 0.6 kcal/mol

Reactant: CC(F)(S)OCC=O
Product: CC(=S)OCC=O.F
Reaction energy: +2.9 ± 0.6 kcal/mol
Barrier: 36.9 ± 0.6 kcal/mol

Reactant: CC(F)(S)OCC=O
Product: CC(F)=S.O=CCO
Reaction energy: +12.4 ± 0.6 kcal/mol
Barrier: 41.7 ± 0.6 kcal/mol

Reactant: CC(F)(S)OCC=O
Product: C=C(S)OCC=O.F
Reaction energy: +19.8 ± 0.6 kcal/mol
Barrier: 52.4 ± 0.6 kcal/mol

Reactant: CC(F)(S)OCC=O
Product: C=C(F)OCC=O.S
Reaction energy: +26.3 ± 0.6 kcal/mol
Barrier: 60.5 ± 0.6 kcal/mol

Reactant: CC(F)(S)OCC=O
Product: CC(=O)S.O=CCF
Reaction energy: +4.3 ± 0.6 kcal/mol
Barrier: 86.3 ± 0.6 kcal/mol

Reactant: CC(F)(S)OCC=O
Product: C.O=CCOC(F)=S
Reaction energy: +10.5 ± 0.6 kcal/mol
Barrier: 96.6 ± 0.6 kcal/mol

---

Reactant: CO[C@H](C)O[C@@]12CC[C@@H]1C2
Product: C=CCC(=C)OC(C)OC
Reaction energy: -15.1 ± 0.4 kcal/mol
Barrier: 45.7 ± 0.4 kcal/mol

Reactant: CO[C@H](C)O[C@@]12CC[C@@H]1C2
Product: COC(C)OC1=C(C)CC1
Reaction energy: -12.4 ± 0.4 kcal/mol
Barrier: 67.1 ± 2.0 kcal/mol

Reactant: CO[C@H](C)O[C@@]12CC[C@@H]1C2
Product: CO[C@H](C)O[C@]1(C)C=CC1
Reaction energy: -6.4 ± 0.4 kcal/mol
Barrier: 78.1 ± 0.4 kcal/mol

Reactant: CO[C@H](C)O[C@@]12CC[C@@H]1C2
Product: CCC1(OC(C)OC)C=C1
Reaction energy: +16.4 ± 0.4 kcal/mol
Barrier: 78.1 ± 2.1 kcal/mol

---

Reactant: CCOC(N)(N)OC(C)CC
Product: CCC(C)O.CCOC(=N)N
Reaction energy: +4.9 ± 0.8 kcal/mol
Barrier: 40.0 ± 0.8 kcal/mol

Reactant: CCOC(N)(N)OC(C)CC
Product: CCOC(=N)OC(C)CC.N
Reaction energy: +5.3 ± 0.8 kcal/mol
Barrier: 59.1 ± 0.8 kcal/mol

Reactant: CCOC(N)(N)OC(C)CC
Product: C=CCC.CCOC(N)(N)O
Reaction energy: +16.8 ± 0.8 kcal/mol
Barrier: 67.6 ± 0.8 kcal/mol

Reactant: CCOC(N)(N)OC(C)CC
Product: C=C.CCC(C)OC(N)(N)O
Reaction energy: +16.9 ± 0.8 kcal/mol
Barrier: 70.4 ± 0.8 kcal/mol

Reactant: CCOC(N)(N)OC(C)CC
Product: CCC(C)N.CCOC(N)=O
Reaction energy: -13.0 ± 0.8 kcal/mol
Barrier: 76.3 ± 0.8 kcal/mol

---

Reactant: CC1(F)CC(ON)=NCO1
Product: C=C1CC(ON)=NCO1.F
Reaction energy: +24.4 ± 0.7 kcal/mol
Barrier: 52.4 ± 0.7 kcal/mol

Reactant: CC1(F)CC(ON)=NCO1
Product: C=NC(=C)ON.CC(=O)F
Reaction energy: +31.4 ± 0.7 kcal/mol
Barrier: 52.8 ± 0.7 kcal/mol

Reactant: CC1(F)CC(ON)=NCO1
Product: C[C@]1(F)C[C@@]2(NCO1)NO2
Reaction energy: +13.3 ± 0.7 kcal/mol
Barrier: 58.6 ± 0.8 kcal/mol

Reactant: CC1(F)CC(ON)=NCO1
Product: C/C(F)=C/C(=N\CO)ON
Reaction energy: +25.2 ± 0.7 kcal/mol
Barrier: 75.4 ± 0.7 kcal/mol

Reactant: CC1(F)CC(ON)=NCO1
Product: CC1(F)C=C(ON)NCO1
Reaction energy: +12.0 ± 0.7 kcal/mol
Barrier: 89.8 ± 0.7 kcal/mol

Reactant: CC1(F)CC(ON)=NCO1
Product: CC(F)C/C(=N\C=O)ON
Reaction energy: +6.1 ± 0.7 kcal/mol
Barrier: 101.0 ± 2.1 kcal/mol

---

Reactant: O[C@H]1[C@@H](O)N1[SiH3]
Product: O=CC(O)N[SiH3]
Reaction energy: -18.9 ± 0.4 kcal/mol
Barrier: 38.5 ± 0.4 kcal/mol

Reactant: O[C@H]1[C@@H](O)N1[SiH3]
Product: OC/C(O)=N/[SiH3]
Reaction energy: -25.6 ± 0.4 kcal/mol
Barrier: 47.3 ± 0.4 kcal/mol